Computed reactions and their energies (electronic energies, gas phase; products apart, ions in contact; closed-shell steps only; ±0.5 kcal/mol)

Reactions of C[C@@]1(O)O[C@@H]1F
  CC(=O)C(O)F   reaction energy -20 kcal/mol

Reactions of CCC1CC=C(C)OC1=O
  CCC(=C=O)CCC(C)=O   reaction energy 22 kcal/mol
  CCC(C=O)/C=C\C(C)=O   reaction energy 21 kcal/mol
  CCC1=C(O)OC(C)=CC1   reaction energy 18 kcal/mol  ([1,3] hydrogen shift)
  C=CC(C)OC(=O)/C=C/C   reaction energy 19 kcal/mol

Reactions of C=C(Cl)C(P)C(C)=C1CC1
  C=C(Cl)[C@@H]1P[C@]1(C)C1CC1   reaction energy -13 kcal/mol
  C[C@@]1(Cl)[C@@H](P)[C@@]1(C)C1=CC1   reaction energy 20 kcal/mol
  CC(=C1CC1)[C@@H]1P[C@@]1(C)Cl   reaction energy -4 kcal/mol
  C[C@@]12[C@@H](P)[C@]1(Cl)CC21CC1   reaction energy 2 kcal/mol
  C#CC(P)C(C)=C1CC1.Cl   reaction energy 32 kcal/mol  (loss of hydrogen chloride)

Reactions of C[C@@]1(CBr)O[C@H]1N
  CC(O)(C=N)CBr   reaction energy -13 kcal/mol
  C=C(C)OC=[NH2+].[Br-]   reaction energy 2 kcal/mol  (loss of bromide)
  C=C(C)OC(N)Br   reaction energy -5 kcal/mol
  C/C(=C/Br)C(N)O   reaction energy -7 kcal/mol
  CC(CBr)C(N)=O   reaction energy -36 kcal/mol
  C=C(CBr)C(N)O   reaction energy -7 kcal/mol

Reactions of O=C1C[C@@H](Cl)[C@H]1F
  C=C=O.F/C=C\Cl   reaction energy 20 kcal/mol  (retro-[2+2] cycloaddition)
  O=C(Cl)C/C=C/F   reaction energy -15 kcal/mol
  Cl.O=C1C=CC1F   reaction energy 14 kcal/mol  (loss of hydrogen chloride)
  O=C[C@]1(F)C[C@H]1Cl   reaction energy 5 kcal/mol
  OC1=C[C@@H](Cl)[C@H]1F   reaction energy 7 kcal/mol

Reactions of C=C1C/C(=C/F)P1C
  C=C1[C@@H]2[C@@H](F)[C@@H]2P1C   reaction energy 8 kcal/mol

Reactions of COC1CNC=C1B(C)CF
  CB(CF)C1=CCN=C1.CO   reaction energy 14 kcal/mol  (loss of methanol)
  CB(CF)c1cc[nH]c1.CO   reaction energy -5 kcal/mol  (loss of methanol)
  CO/C(C)=C(/C=N)B(C)CF   reaction energy 12 kcal/mol
  C=C(OC)C(C=N)B(C)CF   reaction energy 16 kcal/mol
  CCB(F)C1=CNCC1OC   reaction energy -43 kcal/mol
  C/N=C\C(=C\OC)B(C)CF   reaction energy 22 kcal/mol

Reactions of C[SiH2]C(S)CBr
  C[SiH2]C(Br)CS   reaction energy 0 kcal/mol
  C[SiH2]C[CH-][SH+]Br   reaction energy 27 kcal/mol
  Br.C=C(S)[SiH2]C   reaction energy 18 kcal/mol  (loss of hydrogen bromide)
  C[Si@@H]1S[C@H]1CBr.[H][H]   reaction energy 13 kcal/mol  (loss of hydrogen)
  CC(CBr)[SiH2]S   reaction energy -16 kcal/mol
  C[SiH2]/C=C/Br.S   reaction energy 20 kcal/mol  (loss of hydrogen sulfide)
  C[SiH3].S=CCBr   reaction energy 31 kcal/mol
  CBr.C[SiH2]C=S   reaction energy 26 kcal/mol  (loss of bromomethane)